Computed reactions, easiest found (electronic energies, gas phase; products apart; closed-shell steps only; from a machine-learned potential)

Reactant: C[C@@H]1C[C@H]1[C@@H](C)C=O
Product: C/C=C/CC(C)C=O
Barrier: 73.1 ± 2.0 kcal/mol
Reaction energy: -5.5 ± 0.3 kcal/mol

Reactant: C[C@@H]1C[C@H]1[C@@H](C)C=O
Product: CCC/C=C(/C)C=O
Barrier: 74.2 ± 2.0 kcal/mol
Reaction energy: -8.8 ± 0.3 kcal/mol

Reactant: C[C@@H]1C[C@H]1[C@@H](C)C=O
Product: CC/C=C/C(C)C=O
Barrier: 74.5 ± 2.0 kcal/mol
Reaction energy: -4.9 ± 0.3 kcal/mol

Reactant: C[C@@H]1C[C@H]1[C@@H](C)C=O
Product: C/C(=C\O)[C@@H]1C[C@H]1C
Barrier: 74.9 ± 0.3 kcal/mol
Reaction energy: 7.3 ± 0.3 kcal/mol

Reactant: C[C@@H]1C[C@H]1[C@@H](C)C=O
Product: C=C[C@@H](C)[C@@H](C)C=O
Barrier: 81.6 ± 2.0 kcal/mol
Reaction energy: -3.7 ± 0.3 kcal/mol

Reactant: C[C@@H]1C[C@H]1[C@@H](C)C=O
Product: C=CC/C=C\C.C=O
Barrier: 90.0 ± 0.3 kcal/mol
Reaction energy: 28.0 ± 0.3 kcal/mol

Reactant: C[C@@H]1C[C@H]1[C@@H](C)C=O
Product: C=C.C=CC(C)C=O
Barrier: 97.7 ± 0.3 kcal/mol
Reaction energy: 22.4 ± 0.3 kcal/mol

Reactant: F[C@@H]1C[C@@H]2C[C@@](P)(Cl)ON=C21
Product: Cl.F[C@@H]1C[C@@H]2CC(=P)ON=C21
Barrier: 35.6 ± 0.8 kcal/mol
Reaction energy: 15.6 ± 0.8 kcal/mol

Reactant: F[C@@H]1C[C@@H]2C[C@@](P)(Cl)ON=C21
Product: O/N=C1\[C@@H](CC(=P)Cl)C[C@H]1F
Barrier: 52.1 ± 0.8 kcal/mol
Reaction energy: 5.6 ± 0.8 kcal/mol

Reactant: F[C@@H]1C[C@@H]2C[C@@](P)(Cl)ON=C21
Product: F[C@@H]1C[C@@H]2C[C@@]3(Cl)ON[C@]21P3
Barrier: 55.0 ± 0.8 kcal/mol
Reaction energy: 3.4 ± 0.8 kcal/mol

Reactant: F[C@@H]1C[C@@H]2C[C@@](P)(Cl)ON=C21
Product: C=CCC(P)(Cl)ON=C=CF
Barrier: 69.8 ± 0.8 kcal/mol
Reaction energy: 36.5 ± 0.8 kcal/mol

Reactant: F[C@@H]1C[C@@H]2C[C@@](P)(Cl)ON=C21
Product: C=CC#N.C=CF.O=C(P)Cl
Barrier: 73.5 ± 0.8 kcal/mol
Reaction energy: -8.8 ± 0.8 kcal/mol

Reactant: F[C@@H]1C[C@@H]2C[C@@](P)(Cl)ON=C21
Product: O=N[C@H]1[C@H](F)C[C@@H]1/C=C(/P)Cl
Barrier: 86.7 ± 0.8 kcal/mol
Reaction energy: 18.8 ± 0.8 kcal/mol

Reactant: NCC(=S)C(=O)CC(S)S
Product: C=C(O)C(=S)CN.S=CS
Barrier: 37.0 ± 0.7 kcal/mol
Reaction energy: 22.6 ± 0.7 kcal/mol

Reactant: NCC(=S)C(=O)CC(S)S
Product: O=C(CC(S)S)C1(S)CN1
Barrier: 44.4 ± 0.7 kcal/mol
Reaction energy: 12.0 ± 0.7 kcal/mol

Reactant: NCC(=S)C(=O)CC(S)S
Product: NCC(=S)C(=[OH+])CC([S-])S
Barrier: 44.7 ± 2.1 kcal/mol
Reaction energy: 28.3 ± 2.1 kcal/mol

Reactant: NCC(=S)C(=O)CC(S)S
Product: NCC(=S)C(=O)CC=S.S
Barrier: 45.6 ± 0.7 kcal/mol
Reaction energy: 20.0 ± 0.7 kcal/mol

Reactant: NCC(=S)C(=O)CC(S)S
Product: N/C=C1/SC1(O)CC(S)S
Barrier: 51.8 ± 0.8 kcal/mol
Reaction energy: 13.4 ± 0.7 kcal/mol

Reactant: NCC(=S)C(=O)CC(S)S
Product: NCC(=S)C(=O)/C=C/S.S
Barrier: 61.8 ± 0.7 kcal/mol
Reaction energy: 15.8 ± 0.7 kcal/mol

Reactant: NCC(=S)C(=O)CC(S)S
Product: CC(=O)C(=S)CN.S=CS
Barrier: 88.1 ± 0.7 kcal/mol
Reaction energy: 15.2 ± 0.7 kcal/mol